[R]CS(=O)(=O)Cl with methanethiol (addition): calculated barriers for 5 substituents R (gas phase, electronic energies; relative to separate molecules; closed-shell steps only; lowest routes found; from a machine-learned potential, ±3 kJ/mol)

R = cyclopropyl: CS.O=S(=O)(Cl)CC1CC1 → O=S(O)(Cl)(CS)CC1CC1

R,barrier / kJ/mol,reaction energy / kJ/mol
propynyl,327,177
isopropyl,336,193
methoxy,342,109
ethynyl,357,123
cyclopropyl,360,126